Calculated relative energies of isomers, kJ/mol (gas phase, no zero-point energy; best shapes found; from a machine-learned potential, ±2 kJ/mol)

O=CN1SC1N=O  0
O=NOC1N=C1S  61
O=NO[C@@H]1[C@H]2SN12  141

C/C=C1\CCCSC1  0
C/C=C1/CSC(C)C1  3
C=C(CC)CC(C)=S  57
C=CC(=C)CSCC  78
C=CC/C(=C\C)CS  88